Computed reactions and their energies (gas phase, no zero-point energy; products apart; from a machine-learned potential)

product, reaction energy (kJ/mol)

Start: CC1=CC(c2ccc(C(F)(F)F)cc2)C1
C=C(C)/C=C/c1ccc(C(F)(F)F)cc1	-51 ± 4

Start: CCC1C=C(C)C1
C=C(C)/C=C/CC	-43 ± 1
C=C(C)/C=C\CC	-26 ± 1
C=C.CC1C=CC1	128 ± 1
C=C=CC(C)CC	27 ± 1

Start: N#Cc1ccc(C2C=CC2)cc1
C=C/C=C/c1ccc(C#N)cc1	-60 ± 4